Computed reactions, easiest found (gas phase, electronic energies; relative to separate molecules; ±0.7 kcal/mol)

reaction, barrier, reaction energy (kcal/mol)
CN1CPC1.CNC#CF >> CN[C]C(F)P1CN(C)C1  20  -40
CN1CPC1.CNC#CF >> CN[C]C1(F)CN(C)CP1  35  -53
CN1CPC1.CNC#CF >> C/N=C\[C-](F)[N+]1(C)CPC1  68  -12